Calculated reactions, lowest barriers found (gas phase, electronic energies; products apart; closed-shell steps only; from a machine-learned potential)

O=S(=O)(O)CBr
→ Br.O=S1(=O)CO1: energy change 193 ± 2 kJ/mol   barrier 253 ± 2 kJ/mol
→ O=S(O)(O)=CBr: energy change 211 ± 2 kJ/mol   barrier 289 ± 2 kJ/mol
→ CBr.O=S(=O)=O: energy change 89 ± 2 kJ/mol   barrier 302 ± 2 kJ/mol
→ O=S1(O)(Br)CO1: energy change 258 ± 2 kJ/mol   barrier 347 ± 2 kJ/mol

---

CP(C)CS(=O)(=O)O
→ C=S(=O)(O)OP(C)C: energy change 171 ± 2 kJ/mol   barrier 264 ± 2 kJ/mol
→ CP(C)C=S(=O)(O)O: energy change 180 ± 2 kJ/mol   barrier 270 ± 2 kJ/mol
→ CP(C)C=S(=O)=O.O: energy change 172 ± 2 kJ/mol   barrier 281 ± 2 kJ/mol
→ CP(C)C.O=S(=O)=O: energy change 112 ± 2 kJ/mol   barrier 292 ± 2 kJ/mol
→ CCP(C)OS(=O)O: energy change -14 ± 2 kJ/mol   barrier 301 ± 2 kJ/mol
→ C=PC.C=S(=O)(O)O: energy change 337 ± 2 kJ/mol   barrier 314 ± 2 kJ/mol

---

N#Cc1ccc(CS(=O)(=O)O)cc1
→ N#Cc1ccc(C=S(=O)(O)O)cc1: energy change 194 ± 4 kJ/mol   barrier 299 ± 4 kJ/mol

---

CC(C)CS(=O)(=O)O
→ C=C(C)C.O=S(O)O: energy change 108 ± 2 kJ/mol   barrier 264 ± 3 kJ/mol
→ CC(C)C=S(=O)=O.O: energy change 177 ± 2 kJ/mol   barrier 293 ± 2 kJ/mol
→ CC(C)C=S(=O)(O)O: energy change 213 ± 2 kJ/mol   barrier 296 ± 2 kJ/mol
→ CC(C)C.O=S(=O)=O: energy change 110 ± 2 kJ/mol   barrier 298 ± 2 kJ/mol
→ CC(C)CO.O=S=O: energy change 58 ± 2 kJ/mol   barrier 329 ± 3 kJ/mol
→ C=S(=O)(O)OC(C)C: energy change 224 ± 2 kJ/mol   barrier 400 ± 2 kJ/mol